Calculated reactions (gas phase, no zero-point energy; relative to separate molecules)

reactant: CP1[C@@H](Cl)[C@@H:1]1N.OC(C(Cl)=[CH2:3])=[CH2:2]
product: CP1[C@@H](Cl)[C@@:1]1(N)[CH2:3]/C(Cl)=C(/O)[CH3:2]
bonds: broken C1-H4; formed C1-C3, H4-C2
barrier: 41.4 ± 2.2 kcal/mol

reactant: N[C@@H]1[C@@H](Cl)P1[CH3:1].OC(C(Cl)=[CH2:3])=[CH2:2]
product: N[C@@H]1[C@@H](Cl)P1[CH2:1][CH2:3]/C(Cl)=C(/O)[CH3:2]
bonds: broken C1-H4; formed C1-C3, H4-C2
barrier: 51.0 ± 2.2 kcal/mol

* * *

reactant: C1CS[CH:1]=[N:2]C1.CCS[NH:3]OC
product: CCS[N:3](OC)[CH:1]1SCCC[NH:2]1
bonds: broken N3-H4; formed C1-N3, N2-H4
barrier: 39.9 ± 0.8 kcal/mol

* * *

reactant: O[C:1]12CN1[S:2]2
product: O[C:1]1=[N+]([S-:2])C1
bonds: broken C1-S2
barrier: 27.2 ± 0.3 kcal/mol

reactant: O[C:1]12[CH2:2][N:3]1[S:4]2
product: O[C:1]([N:3]=[CH2:2])=[S:4]
bonds: broken C1-C2, N3-S4
barrier: 29.3 ± 2.0 kcal/mol

reactant: C1[C:2]2([OH:1])S[N:3]12
product: C1[C:2](=[O:1])S[NH:3]1
bonds: broken O1-H4, C2-N3; formed N3-H4
barrier: 48.3 ± 0.3 kcal/mol

reactant: OC12[CH2:1][N:2]1[S:3]2
product: OC1([SH:3])[CH:1]=[N:2]1
bonds: broken C1-H4, N2-S3; formed S3-H4
barrier: 57.7 ± 2.0 kcal/mol

reactant: S1N2[C:2]1([OH:1])[CH2:3]2
product: S1N([CH3:3])[C:2]1=[O:1]
bonds: broken O1-H4, C2-C3; formed C3-H4
barrier: 72.5 ± 0.4 kcal/mol